Calculated reaction energies (electronic energies, gas phase; ±1.7 kJ/mol)

reactant: [O-]/C=C/Cc1ccccc1
product: O/C=C/Cc1[c-]cccc1
reaction energy: 180 kJ/mol

reactant: [O-]/C=C/Cc1ccccc1
product: O/C=[C-]/Cc1ccccc1
reaction energy: 154 kJ/mol

reactant: [O-]/C=C/Cc1ccccc1
product: O/[C-]=C/Cc1ccccc1
reaction energy: 158 kJ/mol

reactant: [O-]/C=C/Cc1ccccc1
product: O[C@H]1[CH-][C@@H]1c1ccccc1
reaction energy: 206 kJ/mol

reactant: [O-]/C=C/Cc1ccccc1
product: C=CC([O-])c1ccccc1
reaction energy: 67 kJ/mol